Calculated relative energies of isomers, kcal/mol (gas phase, no zero-point energy; best shapes found; from a machine-learned potential, ±0.6 kcal/mol)

CC(C)CS(N)(=O)=O < CC(C)CS(=N)(=O)O < CC(C)C=S(N)(=O)O
0, 25, 49